[1,2] hydrogen shift, calculated barrier (gas phase, electronic energies; closed-shell steps only)

barrier in kJ/mol
BC[C@H]1S[Si@@H]1CC>>BCC1[SH+][Si-]1CC  176 ± 2
S=C1CCN=N/C1=N\S>>S=C1CCN=N/C1=[NH+]\[S-]  206 ± 3
C/C(O)=[NH+]/C/C=N\O>>C/C(O)=[NH+]/C/C=[NH+]\[O-]  216 ± 2
CC1=CCN=NC1>>CC1=CCN=[NH+][CH-]1  241 ± 2
C#C/C(C)=C(/S)N1C=NOC1>>C#C/C(C)=C(/S)N1[C]NOC1  257 ± 3
C/N=N/CCNC>>C=[NH+][N-]CCNC  286 ± 2
CC#C\C=C/C=C\C=C/N>>CC#C/C=C\C=C/C[C]N  295 ± 3
CN=C=NC#CN>>CN=C=N[C]C=N  302 ± 2
CC1=C(C=N)CNC1(C)N>>CC1=C(C=N)[CH-][NH2+]C1(C)N  320 ± 3
CC1C=NCC1=C=O>>CC1[C]NCC1=C=O  324 ± 2
C#Cc1ccns1>>C#Cc1c[c-][nH+]s1  342 ± 2
C/C=C(/C)C(C)(C)OC>>[CH2-][OH+]C(C)(C)/C(C)=C\C  375 ± 2